[1,4] hydrogen shift, calculated barrier (gas phase, no zero-point energy; closed-shell steps only)

(barrier; kcal/mol)
N=C([O-])CC1CC1 | NC(=O)C[C-]1CC1 | 35.5 ± 0.5
[BH3-]O[N+](=O)/C=C\C(F)F | BON(O)/C=C\C(F)F | 22.3 ± 0.6
CC1=C(N(C)F)CC(N)(S)N1 | CC1=[NH+][C@@](N)([S-])C[C@@H]1N(C)F | 31.2 ± 0.8
ON1C(=C=C=S)CC1Cl | [O-]N1/C(=C/C#[S+])CC1Cl | 21.5 ± 0.6
C=CC(=C)N(N)C(C)O | C=C[C-](C)[N+](=N)C(C)O | 40.9 ± 0.6
C=C(C)SNCC | CCN=S=C(C)C | 73.6 ± 0.5
C=C(C)/C=C(\[O-])OC | C=C(C)CC(=O)O[CH2-] | 47.3 ± 0.3
C=C1CC(=C=S)N(C)C1C | C=C1C/C(=C\[S-])[N+](C)=C1C | 65.1 ± 0.7
NS/C=C(/CF)SC1CC1 | N=[S+][CH-]C(CF)SC1CC1 | 78.8 ± 0.7
C[C@@H]1CC(=O)[C@@](N)(C=C=N)S1 | C[C@@H]1C=C([O-])[C@@](N)(CC#[NH+])S1 | 65.2 ± 2.1
CON(P)C(C)=C=S | CO[N+](=P)/C(C)=C/[S-] | 19.5 ± 0.6
CCC(=C=O)N(C)O | CC/C(C=O)=[N+](\C)[O-] | 31.1 ± 0.6